[R]C=C=O with nitrone ([3+2] cycloaddition): calculated barriers against R (electronic energies, gas phase; relative to separate molecules; lowest routes found; machine-learned potential, ±3 kJ/mol)

R = difluoromethyl: C=[N+](C)[O-].O=C=CC(F)F → CN1CO/C(=C\C(F)F)O1

| R | barrier relative to R = H (kJ/mol) | reaction energy (kJ/mol) |
|---|---|---|
| difluoromethyl | -26 | -101 |
| methylsulfinyl | -20 | -92 |
| acetyl | -20 | -87 |
| propynyl | -18 | -101 |
| propargyl | -12 | -97 |
| methoxymethyl | -6 | -90 |
| H | 0 | -87 |
(R = H: 29 kJ/mol)